Ring closure (ring of 4), calculated (electronic energies, gas phase; closed-shell steps only; from a machine-learned potential, ±0.6 kcal/mol)

barrier, reaction energy in kcal/mol
- CO/C(C)=C(F)/C=C(/C)O → CO[C@@]1(C)C(F)=C[C@@]1(C)O: 45.5, 10.6
- NC1C=NC=C=C1Cl → N[C@@H]1C(Cl)=C2C=N[C@@H]21: 49.6, 23.0
- C=C=C(C=C)C(C)(C)CN[SiH3] → C=C1CC=C1C(C)(C)CN[SiH3]: 34.2, -7.7
- C1=CC=CCCN=1 → C1=CC2CCN=C12: 30.0, 2.2
- O=NC1=CCONC1 → C1NOCC2ON=C12: 41.9, 6.8
- CCC(N)/C=C\CN → CC[C@@H]1[CH-][C@@H](CN)[NH2+]1: 70.3, 64.7
- C=C(Br)C(=C)COCC → CCOCC1=C(Br)CC1: 41.4, 4.8
- C=C(F)C(F)=C=CN → N/C=C1\CC(F)=C1F: 38.9, -3.2
- C=C(/C=C/C)C(N)F → C[C@@H]1C=C([C@H](N)F)C1: 44.5, 9.7
- C#CC(CC)NC(C)C → CCC1[C-]=C[NH+]1C(C)C: 58.2, 51.9
- C=C1CNSC=C1OC → COC1=C2CNSC1C2: 73.6, 44.5
- NSBC(=C=O)C=C(S)S → NSBC1=CC(S)(S)C1=O: 35.3, 13.8